Computed reactions and their energies (gas phase, no zero-point energy; products apart; closed-shell steps only; ±0.6 kcal/mol)

C=C(C)C(CO)C(=O)S
1. C=C(C)C(CO)C(O)=S; reaction energy +3.6 kcal/mol
2. CC(C)=CCO.O=C=S; reaction energy -6.3 kcal/mol
3. C=C(C)/C=C(/O)S.C=O; reaction energy +36.0 kcal/mol
4. C=C(C)[C@@H]1CO[C@@]1(O)S; reaction energy +19.5 kcal/mol
5. C=C(C)CCO.O=C=S; reaction energy -7.0 kcal/mol
6. C=C(C)/C(CO)=C(/O)S; reaction energy +14.3 kcal/mol

* * *

C=C=COC(N)C#N
1. C=CC=O.N#CC=N; reaction energy -7.9 kcal/mol
2. C=C(C=O)N=C=CN; reaction energy -1.1 kcal/mol
3. C#CC.N#CC(N)=O; reaction energy -10.9 kcal/mol
4. C=C=CO.N#CC=N; reaction energy +16.9 kcal/mol

* * *

O=C(C(=S)Cl)C(Cl)Cl
1. S=C1OC1(Cl)C(Cl)Cl; reaction energy +18.9 kcal/mol
2. O=C1SC1(Cl)C(Cl)Cl; reaction energy +1.7 kcal/mol
3. Cl[C-]1[S+]2OC12C(Cl)Cl; reaction energy +29.3 kcal/mol
4. ClC(Cl)[C@@]12O[C@]1(Cl)S2; reaction energy +55.7 kcal/mol
5. S=C(Cl)[C@@]1(Cl)O[C@@H]1Cl; reaction energy +18.8 kcal/mol
6. OC(C(=S)Cl)=C(Cl)Cl; reaction energy +4.7 kcal/mol

* * *

N#CCC(=O)CC(=O)c1ccc(Cl)cc1
1. C=C=N.O=C=CC(=O)c1ccc(Cl)cc1; reaction energy +46.7 kcal/mol
2. CC#N.O=C=CC(=O)c1ccc(Cl)cc1; reaction energy +18.8 kcal/mol

* * *

C=CN(N)C(=S)OC(F)OC
1. C=CN1N[C@@]1(S)O[C@@H](F)OC; reaction energy +33.4 kcal/mol
2. C=CN(N)[C]S.COC(=O)F; reaction energy +34.0 kcal/mol

* * *

OC1NC(=S)NN1S
1. OC1NC(=S)[NH2+]N1[S-]; reaction energy +27.1 kcal/mol
2. OC1NC(S)=NN1S; reaction energy +8.2 kcal/mol
3. OC1N=C(S)NN1S; reaction energy +12.1 kcal/mol
4. N=C(S)NN(S)C=O; reaction energy +6.8 kcal/mol
5. O.S=c1ncn(S)[nH]1; reaction energy +12.3 kcal/mol